Computed reactions, easiest found (electronic energies, gas phase; relative to the pair in contact; products in contact; ±0.8 kcal/mol)

C=[N+]([O-])[O-].COCC(C)=N

| product | reaction energy (kcal/mol) | barrier (kcal/mol) |
|---|---|---|
| COCC(C)([O-])NCN=O | -4.6 | 33.4 |

C=CCCC(=O)Cl.C=[N+]([O-])[O-]

| product | reaction energy (kcal/mol) | barrier (kcal/mol) |
|---|---|---|
| C=CCCC(=O)C[N+](=O)[O-].[Cl-] | -28.6 | 8.6 |
| C=CCCC(=O)O[N+](=C)[O-].[Cl-] | -17.1 | 8.8 |
| C=CC/C=C(\[O-])Cl.C=[N+]([O-])O | 10.9 | 12.8 |
| C=CC/C=C(\[O-])Cl.C[N+](=O)[O-] | -3.3 | 15.5 |
| O=C1CCC(C[N+](=O)[O-])C1.[Cl-] | -51.0 | 26.5 |
| C=CCCO[N+](=C)[O-].[C-]#[O+].[Cl-] | 6.0 | 40.6 |
| C=CCCC[N+](=O)[O-].[C-]#[O+].[Cl-] | -21.3 | 48.2 |

C=[N+]([O-])[O-].NC(=O)C1=CCC1

| product | reaction energy (kcal/mol) | barrier (kcal/mol) |
|---|---|---|
| N/C([O-])=C1/CCC1C[N+](=O)[O-] | 3.0 | 17.0 |